Calculated reactions and barriers (gas phase, electronic energies; products apart; ±0.6 kcal/mol)

CC=C=N[C:1](C)([NH2:2])[Cl:3] → CC=C=N[C:1](C)=[NH:2].[ClH:3] (loss of hydrogen chloride): broken C1–Cl3, N2–H4; formed Cl3–H4; Ea = 17.8 kcal/mol, ΔE = 12.4 kcal/mol

CC=[C:1]=N[C:2](C)(N)[Cl:3] → C/C=[C:1](\N=[C:2](/C)N)[Cl:3] ([1,3] shift of a group): broken C2–Cl3; formed C1–Cl3; Ea = 23.9 kcal/mol, ΔE = -17.2 kcal/mol

C[CH:1]=C=[N:2][C:3](C)(Cl)[NH2:4] → C[C:3](Cl)=[NH:4].C[CH2:1]C#[N:2] (fragmentation): broken N2–C3, N4–H5; formed C1–H5; Ea = 29.1 kcal/mol, ΔE = -13.1 kcal/mol

C[CH:1]=C=[N:2][C:3](N)(Cl)[CH3:4] → C[CH2:1]C#[N:2].N[C:3](Cl)=[CH2:4] (fragmentation): broken N2–C3, C4–H5; formed C1–H5; Ea = 41.6 kcal/mol, ΔE = -3.6 kcal/mol

CC=C=N[C:1](N)([CH3:2])[Cl:3] → CC=C=N[CH:1](N)[CH2:2][Cl:3] (rearrangement): broken C1–Cl3, C2–H4; formed C1–H4, C2–Cl3; Ea = 59.9 kcal/mol, ΔE = 4.8 kcal/mol